Isomers, calculated energies in kJ/mol (gas phase, electronic energies; best shapes found; ±3 kJ/mol)

isomer,energy
CC(C)[C@]12SCC[C@H]1S2,0
CC(C)=C1SCCC1S,10
CCSC(C=S)=C(C)C,87
C=CC(S)C(=S)C(C)C,97

isomer,energy
C=C(C)CSC[OH+]C,0
C=C(C)C[SH+]COC,7
C=C(C)C[O+](C)CS,33